Isomers, calculated energies in kcal/mol (gas phase, electronic energies; best shapes found; ±0.7 kcal/mol)

isomer,energy
C=N[C@H]1C[C@@H](CC)C(C)(C)C1,0.0
C=N[C@H]1CC[C@@](C)(CCC)C1,1.9
C=NC(=C)CC(C)(C)CCC,15.9
C=N/C(C)=C\C(C)(C)CCC,16.4

---

isomer,energy
CC1(O)CN=C1CBr,0.0
C=C(C)/C(CBr)=N/O,17.7
CC1=C(CBr)N(O)C1,37.5

---

isomer,energy
C=C/C(C)=C(F)\C=C(/C)Br,0.0
C=C(Br)/C=C(F)/C(C)=C\C,3.8
CC1=CCC1(F)/C=C(\C)Br,9.9
C=C=CC/C(F)=C/C(C)Br,16.6
C=C(Br)[C@H]1[C@@]2(C)CC[C@@]12F,17.9
C[C@H](Br)[C@H]1[C@@]2(C)C=C[C@@]12F,32.6

---

isomer,energy
O=C(F)/C(O)=C\N=C\O,0.0
OC1=CN=C(O)OC1F,2.5
OC1=CN=COC1(O)F,2.7
O=C(F)/C(O)=C\N=C/O,4.6
OC1=C(F)OC(O)N=C1,18.5
OC1=N[C@H]2[C@H](O)[C@@]2(F)O1,27.6